Calculated reaction energies (gas phase, no zero-point energy; products apart; closed-shell steps only; machine-learned potential, ±0.03 eV)

B/C(C)=C1/[C@H](C)[C@@H:1]1N=[O:2] → B/C(C)=C1/C(C)/[C:1]1=N/[OH:2] ([1,3] hydrogen shift): broken C1-H3; formed O2-H3; reaction energy -0.13 eV

NC(=[C:1]=O)[NH:2][OH:3] → NC([C:1](=O)[OH:3])=[NH:2] ([1,3] shift of a group): broken N2-O3; formed C1-O3; reaction energy -3.47 eV

O=[C:3]=[C:2]([NH2:1])[NH:4][OH:5] → [NH:1]=[C:2]=[NH:4].[O+]#[C-:3].[OH2:5] (fragmentation): broken N1-H6, C2-C3, N4-O5; formed O5-H6; reaction energy -1.98 eV

N[C:1](=C=[O:2])[NH:3][OH:4] → N[C:1]#C[OH:2].[NH:3]=[O:4] (fragmentation): broken C1-N3, O4-H5; formed O2-H5; reaction energy 2.49 eV

N[C:1](N[OH:3])=[C:2]=O → N[CH:1]1N[O:3][C:2]1=O (rearrangement): broken O3-H4; formed C1-H4, C2-O3; reaction energy -0.96 eV

C#C[N:1]1[C:2](=O)[C@H:3]2N=C[C@@H:4]1S2 → C#C[N:1]=[C:2]=O.c1n[cH:3]s[cH:4]1 (retro-[4+2] cycloaddition): broken N1-C4, C2-C3; reaction energy -0.46 eV

C#CN1C(=O)[C@H]2[N:1]=C[C@@H:2]1[S:3]2 → C#CN1C(=O)C2[N:1](C=[CH:2]1)[S:3]2 ([1,3] shift of a group): broken C2-S3; formed N1-S3; reaction energy 0.62 eV

CS/C(=C/C[NH2:1])[C:2](O)=[O:3] → CSC1=CC[NH:1][C:2]1(O)[OH:3] (rearrangement): broken N1-H4; formed N1-C2, O3-H4; reaction energy 0.15 eV

CS/C(=C/[CH2:1]N)C(O)=[O:2] → CSC(/C=[CH:1]/N)=C(O)[OH:2] ([1,5] hydrogen shift): broken C1-H3; formed O2-H3; reaction energy 0.41 eV

CS/C(=C/C[NH2:1])[C:2](=O)[OH:3] → CSC1=CC[NH:1][C:2]1=O.[OH2:3] (loss of water): broken N1-H4, C2-O3; formed N1-C2, O3-H4; reaction energy -0.22 eV

CS/C(=C/[CH2:1]N)C(O)=[O:2] → CSC(/C=[CH:1]\N)=C(O)[OH:2] ([1,5] hydrogen shift): broken C1-H3; formed O2-H3; reaction energy 0.39 eV

CS/C(C(=O)[OH:2])=[CH:1]/CN → C/[S+]=C(\C(=O)[O-:2])[CH2:1]CN ([1,4] hydrogen shift): broken O2-H3; formed C1-H3; reaction energy 0.97 eV